Calculated reaction energies (electronic energies, gas phase; reactants and products apart; ±3 kJ/mol)

CO/C=C(\[SiH3])NO
  COC/C([SiH3])=[NH+]\[O-]   ΔE -22 kJ/mol  ([1,4] hydrogen shift)
  COC=C=N.O[SiH3]   ΔE -134 kJ/mol
  COC/C([SiH3])=N/O   ΔE -49 kJ/mol  ([1,3] hydrogen shift)
  CO/C=C(\[SiH2-])[NH2+]O   ΔE +203 kJ/mol  ([1,3] hydrogen shift)
  COC1NC1=[SiH2].O   ΔE +67 kJ/mol  (loss of water)

---

ClC12[CH-][S+]1O2.FC1=NCSC1
  F[C@@]1([C@H]2SO[C@@H]2Cl)CSC=N1   ΔE -123 kJ/mol
  F[C@@]1([C@@]2(Cl)CSO2)CSC=N1   ΔE -115 kJ/mol
  F[C@@]1([C@]2(Cl)CSO2)CSC=N1   ΔE -131 kJ/mol
  FC1=CSCN1C1(Cl)CSO1   ΔE -43 kJ/mol
  FC1=CSCN1[C@@H]1SO[C@H]1Cl   ΔE -22 kJ/mol